Computed reactions and their energies (electronic energies, gas phase; from a machine-learned potential, ±0.5 kcal/mol)

reaction, reaction energy (kcal/mol)
C/N=C(\Cl)C1CN1>>C=[NH+][CH-]/C(Cl)=N/C,10.6
C/N=C(\Cl)C1CN1>>CN[C@]1(Cl)[C@@H]2CN21,29.4
C/N=C(\Cl)C1CN1>>CN/C(Cl)=C\C=N,-16.3
C/N=C(\Cl)C1CN1>>C=N/C(Cl)=C/CN,-4.3